Easiest reactions found, calculated (electronic energies, gas phase; relative to separate molecules; ±2 kJ/mol)

C=COC.O/C=C/c1ccccc1

| product | barrier (kJ/mol) | reaction energy (kJ/mol) | kind |
|---|---|---|---|
| CO[C@@H]1C[C@@H]2C=CC=CC2=C[C@@H]1O | 147 | -44 | [4+2] cycloaddition |